Isomers by computed energy, kJ/mol (gas phase, electronic energies; best shapes found; machine-learned potential, ±2 kJ/mol)

C/C(N)=C1/CCCC1=O  0
CC(=N)C1=C(O)CCC1  10
C=C(N)C1=C(O)CCC1  49
C=C(N)C(=C=O)CCC  119

CC1=CCO[SiH]1O  0
CC1=CCO[SiH2]O1  69
C/C=C1\CO[SiH2]O1  97
C=C=C(C)O[SiH2]O  155
CC#CCO[SiH2]O  167